Computed reactions and their energies (gas phase, electronic energies; reactants and products apart; closed-shell steps only; ±0.8 kcal/mol)

reaction, reaction energy (kcal/mol)
C#CC(Br)=C=O.C=C/N=C1\CN1 -> C#C/C(Br)=C(/[O-])[NH+]1C/C1=N\C=C | -5.3
C#CC(Br)=C=O.C=C/N=C1\CN1 -> O=C1C(Br)=C=CCC1/N=C1\CN1 | -28.4
CS[C@@]1(CC=S)N[C@H]1C -> C[CH-]/[NH+]=C(/CC=S)SC | 17.4
C=CC=C.N#CCc1cccs1 -> C1=CCC(Cc2cccs2)=NC1 | -24.1
C=CC=C.N#CCc1cccs1 -> N#CCC1=C[C@@H]2CC=CC[C@@H]2S1 | -23.7
C=CC=C.N#CCc1cccs1 -> C=CCCN=C=Cc1cccs1 | 6.6
N/C(F)=C1/CCP1Cl -> F.N=C=C1CCP1Cl | 20.1
CO[C@@]1(S)B(C)C=C(C)[C@@H]1N -> C[OH+]C12S[B-]1(C)C=C(C)C2N | 24.3
CO[C@@]1(S)B(C)C=C(C)[C@@H]1N -> COC1=[S+][BH-](C)C=C(C)C1N | 6.0
CNSC(O)N=C=O -> CNSC=O.N#CO | 27.4
CNSC(O)N=C=O -> CNSC=O.N=C=O | 2.8
CNSC(O)N=C=O -> CN1SC(O)N=C1O | -2.5
CNSC(O)N=C=O -> CNS.O=C=NC=O | 10.3